Computed barriers for different R in [R]CC#N with pyridine (addition) (gas phase, electronic energies; relative to separate molecules; closed-shell steps only; lowest routes found; ±0.8 kcal/mol)

R = ethynyl: C#CCC#N.c1ccncc1 → C#CC=C=NC1C=CC=NC1

| R | barrier relative to R = H (kcal/mol) | reaction energy (kcal/mol) |
|---|---|---|
| ethynyl | -8.5 | 34.8 |
| hydroxymethyl | -0.2 | 41.5 |
| H | 0.0 | 42.4 |
| 2-oxopropyl | -0.2 | 42.2 |
| methoxycarbonyl | -8.7 | 32.6 |
| dimethylphosphino | -2.2 | 38.9 |
| isopropyl | -1.2 | 41.8 |
| trifluoromethyl | -3.8 | 37.6 |
| fluoromethyl | -2.3 | 39.8 |
(R = H: 66.7 kcal/mol)